Calculated reaction path (gas phase, no zero-point energy; machine-learned potential, ±0.6 kcal/mol)

CCC1(C)SC1(O)O → CCC(C)(S)C(=O)O

Start (Å)
C 0.083 -2.025 -0.121
C 0.417 -0.891 0.843
C -0.163 0.433 0.397
C -1.669 0.501 0.340
S 0.651 1.943 1.125
C 0.593 1.229 -0.583
O -0.131 1.844 -1.558
O 1.806 0.803 -1.095
H 0.430 -1.788 -1.127
H -0.989 -2.213 -0.165
H 0.569 -2.945 0.196
H 0.030 -1.111 1.839
H 1.497 -0.800 0.943
H -2.047 -0.178 -0.425
H -2.085 0.206 1.302
H -2.003 1.506 0.102
H 0.465 2.436 -2.027
H 2.438 0.802 -0.372

Saddle point (Å), 14.6 kcal/mol above the start
C 0.008 -1.966 -0.235
C 0.460 -0.906 0.764
C -0.034 0.517 0.460
C -1.551 0.625 0.468
S 0.770 1.758 1.556
C 0.557 1.020 -0.789
O -0.181 1.297 -1.820
O 1.830 1.162 -0.929
H 0.348 -1.733 -1.246
H -1.075 -2.066 -0.261
H 0.425 -2.937 0.031
H 0.100 -1.133 1.768
H 1.548 -0.886 0.826
H -2.014 -0.014 -0.284
H -1.903 0.325 1.453
H -1.859 1.653 0.298
H 0.370 1.716 -2.498
H 2.092 1.317 0.057

Product (Å), -22.3 kcal/mol from the start
C 0.142 -1.969 -0.306
C 0.553 -0.884 0.684
C -0.011 0.497 0.350
C -1.535 0.527 0.395
S 0.548 1.726 1.591
C 0.556 0.981 -0.973
O -0.315 1.717 -1.688
O 1.676 0.755 -1.352
H 0.465 -1.720 -1.316
H -0.936 -2.123 -0.314
H 0.609 -2.914 -0.035
H 0.215 -1.136 1.690
H 1.640 -0.814 0.712
H -1.954 -0.086 -0.399
H -1.872 0.139 1.355
H -1.913 1.540 0.272
H 0.168 2.009 -2.472
H 1.857 1.503 1.421

Changing bonds at start, saddle and product (Å; atoms numbered as listed): S5-C6 1.85, 2.47, 2.67; O8-H18 0.96, 1.03, 2.88; S5-H18 2.60, 2.05, 1.34